Calculated barriers (gas phase, electronic energies; relative to separate molecules; ±0.03 eV)

ClC/[CH:1]=C/C=[CH2:2].O[CH:4]=[CH2:3] → O[C@@H:4]1[CH2:2]C=C[C@@H:1](CCl)[CH2:3]1 ([4+2] cycloaddition): formed C1–C3, C2–C4; Ea = 1.13 eV

C(=[CH2:3])[OH:4].ClC/C=C/[CH:1]=[CH2:2] → ClC/C=C/[CH:1]([CH3:2])[CH2:3]C=[O:4] (addition): broken O4–H5; formed C1–C3, C2–H5; Ea = 1.29 eV

C(=[CH2:3])[OH:4].C=C/[CH:2]=[CH:1]/CCl → C=C[CH2:2][CH:1](CCl)[CH2:3]C=[O:4] (addition): broken O4–H5; formed C1–C3, C2–H5; Ea = 1.34 eV

C(=[CH2:3])[OH:4].ClC/C=C/[CH:1]=[CH2:2] → ClC/C=C/[CH2:1][CH2:2][CH2:3]C=[O:4] (addition): broken O4–H5; formed C1–H5, C2–C3; Ea = 1.36 eV

C=C[OH:3].ClC/[CH:1]=C/C=[CH2:2] → C=C[O:3][CH:1](/C=C\[CH3:2])CCl (addition): broken O3–H4; formed C1–O3, C2–H4; Ea = 2.05 eV